[R]C(CO)CCN (loss of water): computed barriers for 5 substituents R (electronic energies, gas phase; products apart; closed-shell steps only; lowest routes found; ±0.6 kcal/mol)

R = trimethylsilyl: C[Si](C)(C)C(CO)CCN → C=C(CCN)[Si](C)(C)C.O

barrier, reaction energy (kcal/mol)
trimethylsilyl: 67, 8
H: 71, 11
2-oxopropyl: 71, 12
ethyl: 72, 9
hydroxymethyl: 75, 10